Isomers, calculated energies in kcal/mol (gas phase, no zero-point energy; best shapes found; machine-learned potential, ±0.6 kcal/mol)

| isomer | energy |
|---|---|
| N/C=C(/N)C=O | 0.0 |
| N=C/C(N)=C/O | 4.1 |
| N=C/C(N)=C\O | 5.1 |
| N=CC(N)C=O | 8.2 |
| NC1=CNC1O | 28.1 |

| isomer | energy |
|---|---|
| C=C=CC(=N)CC=O | 0.0 |
| C=C=COCCC#N | 5.0 |
| C#CCOCCC#N | 8.0 |
| C#CC1OCCC1=N | 8.7 |
| C#CC1OCC=C1N | 9.9 |
| C#CC(O)C(=N)C=C | 13.9 |

| isomer | energy |
|---|---|
| CN=C=C(C#N)C/C(C)=C\O | 0.0 |
| CN1[C][C@@]2(C#N)C[C@@]2(C)[C@H]1O | 13.0 |
| C=C(C)C(O)N(C)C#CC#N | 15.1 |

| isomer | energy |
|---|---|
| CCC1(Br)CNC(=O)CN1 | 0.0 |
| CCC1(Br)CN=C(O)N1C | 8.9 |
| CCC(Br)(CN=C=O)NC | 11.4 |